Calculated reactions, lowest barriers found (gas phase, electronic energies; relative to separate molecules; products apart, ions in contact; closed-shell steps only; from a machine-learned potential)

{
 "reactant": "C/C=C/C(C)(CN)NS",
 "reactions_kcal_mol": [
  {
   "product": "C=N.CC/C=C(\\C)NS",
   "barrier": 56.1,
   "reaction_energy": 21.2,
   "error": 0.6
  },
  {
   "product": "C[C@@H]1C[C@@](C)(CN)NS1",
   "barrier": 64.8,
   "reaction_energy": -19.6,
   "error": 0.7
  },
  {
   "product": "CC[C@@H]1SN[C@]1(C)CN",
   "barrier": 64.9,
   "reaction_energy": -1.2,
   "error": 0.8
  },
  {
   "product": "C/C=C/C(C)NS.C=N",
   "barrier": 105.0,
   "reaction_energy": 23.5,
   "error": 0.6
  }
 ]
}

---

{
 "reactant": "CC(N)(N)CC(=O)C=O",
 "reactions_kcal_mol": [
  {
   "product": "C=C(O)C=O.CC(=N)N",
   "barrier": 26.0,
   "reaction_energy": 11.3,
   "error": 0.6
  },
  {
   "product": "C[C@@]1(N)CC(=O)[C@H](O)N1",
   "barrier": 32.6,
   "reaction_energy": -9.8,
   "error": 0.7
  },
  {
   "product": "C[C@@]1(N)C=C([O-])[C@@H](O)[NH2+]1",
   "barrier": 47.8,
   "reaction_energy": 19.0,
   "error": 0.7
  },
  {
   "product": "C[C@@]1(N)CC(=O)[C@@H](O)N1",
   "barrier": 58.5,
   "reaction_energy": -8.4,
   "error": 0.7
  },
  {
   "product": "CC(N)(N)C[C]O.[C-]#[O+]",
   "barrier": 63.8,
   "reaction_energy": 51.9,
   "error": 0.6,
   "type": "loss of carbon monoxide"
  },
  {
   "product": "CC(N)(N)/C=C(/O)C=O",
   "barrier": 73.6,
   "reaction_energy": 6.2,
   "error": 0.7,
   "type": "[1,3] hydrogen shift"
  },
  {
   "product": "C=C(N)CC(=O)C=O.N",
   "barrier": 73.7,
   "reaction_energy": 16.6,
   "error": 0.6,
   "type": "loss of ammonia"
  }
 ]
}

---

{
 "reactant": "C[S+](/C=C\\O)O[N+](=O)[O-]",
 "reactions_kcal_mol": [
  {
   "product": "C/[S+]=C/C=O.O=[N+]([O-])O",
   "barrier": 35.7,
   "reaction_energy": 4.9,
   "error": 0.6
  },
  {
   "product": "C/[S+]=C/C(O)O[N+](=O)[O-]",
   "barrier": 36.8,
   "reaction_energy": -4.1,
   "error": 0.6,
   "type": "[3,3] sigmatropic shift"
  },
  {
   "product": "C[S+]=C=CO.O=[N+]([O-])O",
   "barrier": 57.6,
   "reaction_energy": 13.4,
   "error": 0.7
  },
  {
   "product": "C.O=CC=S=O.O=[N+]=O",
   "barrier": 70.1,
   "reaction_energy": 30.4,
   "error": 0.6
  }
 ]
}

---

{
 "reactant": "O=C1CSC(O)(Cl)C1=O",
 "reactions_kcal_mol": [
  {
   "product": "Cl.O=C1CSC(=O)C1=O",
   "barrier": 27.7,
   "reaction_energy": 5.9,
   "error": 0.7,
   "type": "loss of hydrogen chloride"
  },
  {
   "product": "O=C(Cl)C(=O)C(=O)CS",
   "barrier": 50.0,
   "reaction_energy": 4.7,
   "error": 0.6
  },
  {
   "product": "O=C=C(O)CSC(=O)Cl",
   "barrier": 53.4,
   "reaction_energy": 13.5,
   "error": 0.6
  },
  {
   "product": "O=C(CCl)C(=O)C(O)=S",
   "barrier": 65.4,
   "reaction_energy": 4.7,
   "error": 0.6
  },
  {
   "product": "O=C1C(O)=CSC1(O)Cl",
   "barrier": 75.7,
   "reaction_energy": -1.1,
   "error": 0.6,
   "type": "[1,3] hydrogen shift"
  }
 ]
}

---

{
 "reactant": "ClC1OCSS1",
 "reactions_kcal_mol": [
  {
   "product": "C=O.S=S=CCl",
   "barrier": 38.7,
   "reaction_energy": 35.8,
   "error": 0.4,
   "type": "retro-[3+2] cycloaddition"
  },
  {
   "product": "C=S.O=C(S)Cl",
   "barrier": 69.2,
   "reaction_energy": 14.7,
   "error": 0.5
  }
 ]
}

---

{
 "reactant": "CC1=C(N)/C(=C(/C)O)COO1",
 "reactions_kcal_mol": [
  {
   "product": "CC(=O)C(=[NH2+])/C(C[O-])=C(/C)O",
   "barrier": 7.7,
   "reaction_energy": 2.1,
   "error": 2.2,
   "type": "ring opening"
  }
 ]
}

---

{
 "reactant": "CCC1(Cl)C=N1.OC1C=C1CCl",
 "reactions_kcal_mol": [
  {
   "product": "CC[C@@]1(Cl)N[C@H]1O[C@H]1C=C1CCl",
   "barrier": 42.5,
   "reaction_energy": -25.1,
   "error": 0.9,
   "type": "addition"
  }
 ]
}

---

{
 "reactant": "O/C(CS)=[NH+]\\[Si-](Cl)CF",
 "reactions_kcal_mol": [
  {
   "product": "O=C(CS)[NH2+][Si-](Cl)CF",
   "barrier": 38.3,
   "reaction_energy": 4.9,
   "error": 0.6
  },
  {
   "product": "O/C(CS)=N\\[SiH](Cl)CF",
   "barrier": 44.0,
   "reaction_energy": -25.3,
   "error": 0.6,
   "type": "[1,2] hydrogen shift"
  }
 ]
}